Calculated reactions (gas phase, no zero-point energy; relative to separate molecules)

C(c1occ[cH:2]1)=[CH2:1].[SiH4:3]>>C1=C[CH:2]([SiH3:3])/C(=C\[CH3:1])O1
broken Si3–H4; formed C1–H4, C2–Si3
Ea = 35.8 ± 0.6 kcal/mol

C=C[c:1]1cc[cH:2]o1.[SiH4:3]>>C=C[C:1]1([SiH3:3])C=C[CH2:2]O1
broken Si3–H4; formed C1–Si3, C2–H4
Ea = 39.6 ± 0.6 kcal/mol

C(c1occ[cH:2]1)=[CH2:1].[SiH4:3]>>C1=C[CH2:2]/C(=C\[CH2:1][SiH3:3])O1
broken Si3–H4; formed C1–Si3, C2–H4
Ea = 39.7 ± 0.6 kcal/mol

C=C[c:1]1cc[cH:2]o1.[SiH4:3]>>C=C[C@@H:1]1C=C[C@@H:2]([SiH3:3])O1
broken Si3–H4; formed C1–H4, C2–Si3
Ea = 41.0 ± 0.6 kcal/mol

C(c1occ[cH:2]1)=[CH2:1].[SiH4:3]>>C1=C[CH2:2]/C(=C/[CH2:1][SiH3:3])O1
broken Si3–H4; formed C1–Si3, C2–H4
Ea = 59.5 ± 0.6 kcal/mol


CCC[O:1][C:2](C)(C)[PH2:3]>>CCC[OH:1].C[C:2](C)=[PH:3]
broken O1–C2, P3–H4; formed O1–H4
Ea = 48.6 ± 0.6 kcal/mol

CCCO[C:1](C)([CH3:2])[PH2:3]>>CCCO[C:1](C)=[CH2:2].[PH3:3]
broken C1–P3, C2–H4; formed P3–H4
Ea = 61.6 ± 0.6 kcal/mol

CCC[O:1][C:2](C)(P)[CH3:3]>>CCC[OH:1].C[C:2](P)=[CH2:3]
broken O1–C2, C3–H4; formed O1–H4
Ea = 67.0 ± 0.6 kcal/mol

CC[CH2:1][O:2][C:3](C)(C)[PH2:4]>>CC[CH2:1][PH2:4].C[C:3](C)=[O:2]
broken C1–O2, C3–P4; formed C1–P4
Ea = 72.6 ± 0.6 kcal/mol

CCCO[C:1](C)([CH3:2])[PH2:3]>>CCCO[C:1](C)=[PH:3].[CH4:2]
broken C1–C2, P3–H4; formed C2–H4
Ea = 87.8 ± 0.6 kcal/mol


FC[CH:2]=[CH2:1].[PH3:3]>>FC[CH:2]([CH3:1])[PH2:3]
broken P3–H4; formed C1–H4, C2–P3
Ea = 45.4 ± 0.3 kcal/mol

FC[CH:2]=[CH2:1].[PH3:3]>>FC[CH2:2][CH2:1][PH2:3]
broken P3–H4; formed C1–P3, C2–H4
Ea = 47.3 ± 0.3 kcal/mol


OC1=[CH:1]CON=C/C1=C/[SH:2]>>OC1=C(C=[S:2])C=NOC[CH2:1]1
broken S2–H3; formed C1–H3
Ea = 38.7 ± 0.7 kcal/mol

C1=NOCC=[C:2]([OH:1])/C1=C\[SH:3]>>C1=NOCC=[C:2]=C1C=[S:3].[OH2:1]
broken O1–C2, S3–H4; formed O1–H4
Ea = 47.4 ± 0.7 kcal/mol

S/C=C1/C=NOC[CH:2]=C1[OH:1]>>S/C=C1/C=NOC[CH2:2]C1=[O:1]
broken O1–H3; formed C2–H3
Ea = 52.2 ± 0.7 kcal/mol

OC1=CCO[N:1]=C/C1=C/[SH:2]>>OC1=CCO[NH:1]C=C1C=[S:2]
broken S2–H3; formed N1–H3
Ea = 68.9 ± 0.8 kcal/mol

OC1=CCO[N:1]=[CH:2]/C1=C/S>>OC1=CCO[NH:1][C:2]/C1=C/S
broken C2–H3; formed N1–H3
Ea = 72.8 ± 0.7 kcal/mol


Br[CH:1]=[CH2:2].C[BH2:3]>>C[BH:3][CH2:2][CH2:1]Br
broken B3–H4; formed C1–H4, C2–B3
Ea = -1.7 ± 0.3 kcal/mol

Br[CH:1]=[CH2:2].C[BH2:3]>>C[BH:3][CH:1](Br)[CH3:2]
broken B3–H4; formed C1–B3, C2–H4
Ea = -1.0 ± 0.3 kcal/mol

Br[CH:1]=[CH2:2].[CH3:3][BH2:4]>>Br[CH:1]([CH2:2][BH2:4])[CH3:3]
broken C3–B4; formed C1–C3, C2–B4
Ea = 19.5 ± 0.3 kcal/mol

C=[CH:1]Br.C[BH2:2]>>C=[C:1](Br)[BH:2]C.[H:3][H:4]
broken C1–H3, B2–H4; formed C1–B2, H3–H4
Ea = 19.7 ± 0.3 kcal/mol

BrC=[CH2:1].C[BH2:2]>>C[BH:2]/[CH:1]=C\Br.[H:3][H:4]
broken C1–H3, B2–H4; formed C1–B2, H3–H4
Ea = 19.9 ± 0.3 kcal/mol


N[PH:1]N1C=C(O)OC1=[C:2]=O>>N/[P:1]=[n+]1/cc(O)o/c1=[CH:2]\[O-]
broken P1–H3; formed C2–H3
Ea = 9.7 ± 0.7 kcal/mol

NPN1C=[C:1]([OH:2])[O:3]C1=C=O>>NPN(C=[C:1]=[O:2])C(=C=O)[OH:3]
broken C1–O3, O2–H4; formed O3–H4
Ea = 60.0 ± 0.7 kcal/mol